Calculated relative energies of isomers, eV (electronic energies, gas phase; best shapes found; machine-learned potential, ±0.016 eV)

isomer,energy
CC1=C(O)C(=O)CC=C1,0.00
CC1C=CC=C(O)C1=O,0.13
CC1C=CCC(=O)C1=O,0.53
C[C@@H]1[C@H]2C=CC(=O)[C@@]12O,1.03
C/C=C/C=C\C(=O)C=O,1.18
C=C/C=C(/C)C(=O)C=O,1.37